[1,2] hydrogen shift, calculated barrier (gas phase, electronic energies; closed-shell steps only; from a machine-learned potential)

(barrier; kcal/mol)
- C=C=C1C=NNC1 → C=C=C1[C]NNC1: 76.0 ± 0.5
- CO/C=C\Br → CO[C]CBr: 67.0 ± 0.3
- C=C/C=N\C(C)/N=C/OCC → C=C[C]NC(C)/N=C/OCC: 82.5 ± 0.8
- CO/C=C/[SiH3] → C/[O+]=C\C[SiH2-]: 73.6 ± 2.0
- C/C=C/C(C#CSC)NC → C/C=C/C(=C\[C]SC)NC: 56.6 ± 0.7
- CP(C)/C=C\OCc1cccs1 → CP(C)/C=C\OCc1cc[c-][sH+]1: 91.0 ± 0.8